Substituent effects on [R]CC(=N)OCN(C)C, computed (gas phase, no zero-point energy; products apart; closed-shell steps only; lowest routes found; machine-learned potential, ±3 kJ/mol)

R = isopropyl: CC(C)CC(=N)OCN(C)C → CC(C)CC#N.CN(C)CO

R,barrier / kJ/mol,reaction energy / kJ/mol
nitro,293,+64
fluoro,311,+76
cyano,289,+72
dimethylphosphino,283,+29
isopropyl,262,+35
silyl,276,+38
propynyl,283,+55